Calculated reactions, lowest barriers found (gas phase, no zero-point energy; reactants and products apart)

# C1CC1C1CS1

| product | reaction energy (kcal/mol) | barrier (kcal/mol) |
|---|---|---|
| S/C=C/C1CC1 | 2.7 ± 0.4 | 54.1 ± 2.0 |
| S/C=C\C1CC1 | 2.4 ± 0.4 | 54.1 ± 2.0 |
| C=C(S)C1CC1 | 1.7 ± 0.4 | 60.5 ± 2.0 |
| SCC=C1CC1 | 13.6 ± 0.4 | 67.7 ± 2.0 |

# NN(OCCBr)N(S)Cl

| product | reaction energy (kcal/mol) | barrier (kcal/mol) |
|---|---|---|
| Cl.NN(N=S)OCCBr | -9.4 ± 0.6 | 12.7 ± 0.6 |
| NNOCCBr.S=NCl | 10.6 ± 0.6 | 39.2 ± 0.7 |

# C=COC.COC(=O)C1CS1

| product | reaction energy (kcal/mol) | barrier (kcal/mol) |
|---|---|---|
| CO/C(OC(C)OC)=C1/CS1 | 18.6 ± 0.8 | 48.8 ± 0.8 |

# CBC.O=[N+]([O-])C1CS1

| product | reaction energy (kcal/mol) | barrier (kcal/mol) |
|---|---|---|
| C=C[N+](=O)[O-].CB(C)S | -32.6 ± 0.6 | 14.2 ± 0.6 |
| CB(C)O[NH+]([O-])C1CS1 | -34.2 ± 0.6 | 18.6 ± 0.7 |
| CB(C)SC(C)[N+](=O)[O-] | -56.2 ± 0.6 | 31.3 ± 0.6 |
| C[BH-](C)[S+]1C/C1=[N+](\[O-])O | 19.4 ± 0.6 | 59.5 ± 0.6 |
| C[BH-](C)[S+]1CC1ON=O | -10.4 ± 0.7 | 61.1 ± 0.6 |

# Cn1c#ccnc1=O

| product | reaction energy (kcal/mol) | barrier (kcal/mol) |
|---|---|---|
| CN=C=C=CN=C=O | -23.6 ± 0.6 | 8.9 ± 0.6 |
| COc1nc#ccn1 | 5.8 ± 0.6 | 65.3 ± 0.6 |

# Cl.O=C(O)C1CS1

| product | reaction energy (kcal/mol) | barrier (kcal/mol) |
|---|---|---|
| OC(O)(Cl)C1CS1 | 3.0 ± 0.5 | 23.4 ± 0.5 |
| C1CS1.Cl.O=C=O | -4.8 ± 0.5 | 49.2 ± 0.5 |

# CCO.O=C(O)CC1CS1

| product | reaction energy (kcal/mol) | barrier (kcal/mol) |
|---|---|---|
| CCOC(=O)CC1CS1.O | -4.3 ± 0.7 | 41.9 ± 0.7 |
| CC1CS1.CCOC(=O)O | -6.8 ± 0.7 | 77.8 ± 0.7 |

# CN[C@H]1S[C@@]1(C)F

| product | reaction energy (kcal/mol) | barrier (kcal/mol) |
|---|---|---|
| C/N=C/C(C)(F)S | 0.4 ± 0.5 | 21.3 ± 0.5 |
| CNC(C)C(F)=S | 2.4 ± 0.5 | 48.7 ± 0.5 |
| CN/C(S)=C(/C)F | 4.3 ± 0.5 | 56.0 ± 2.1 |
| C=C(F)C(S)NC | 9.4 ± 0.5 | 64.7 ± 0.5 |
| CSC(C)(F)C=N | -2.2 ± 0.5 | 71.0 ± 0.5 |